Easiest calculated reactions found for ClC/C=C\Br, by partner (electronic energies, gas phase; reactants and products apart; closed-shell steps only; ±0.6 kcal/mol)

- furan → ClC[C@H]1[C@@H](Br)[C@@H]2C=C[C@H]1O2 (barrier 24 kcal/mol, reaction energy -15 kcal/mol)
- pyrrole → ClC[C@H]1[C@@H](Br)[C@@H]2C=C[C@H]1N2 (barrier 26 kcal/mol, reaction energy -7 kcal/mol)
- hydrogen fluoride → Cl.FC/C=C\Br (barrier 47 kcal/mol, reaction energy +7 kcal/mol)
- silane → [SiH3]C(Br)CCCl (barrier 55 kcal/mol, reaction energy -33 kcal/mol)